Calculated barriers (gas phase, electronic energies; relative to separate molecules; closed-shell steps only; machine-learned potential)

product, barrier (kcal/mol)

Start: C=C(CC)N(C)C(C)N
CC/C(C)=N\C.CC=N	42.9 ± 0.6
CC/C(C)=N/C.CC=N	51.2 ± 0.6
C=C(CC)NC.CC=N	58.7 ± 0.6
C=C([CH-]C)[NH+](C)C(C)N	69.8 ± 0.6  ([1,3] hydrogen shift)
C.C=C(CC)N(C)C=N	87.1 ± 0.7  (loss of methane)
CCC(CC)=NC(C)N	90.7 ± 0.6  ([1,3] shift of a group)
CC[C@H]1CC[C@H](N)N1C	115.7 ± 0.7
Start: O=CC(=O)C1CN1
C=[NH+]/C=C(\[O-])C=O	40.9 ± 0.5  (ring opening)
N=C/C=C(\O)C=O	61.6 ± 2.1
O[C]C1CN1.[C-]#[O+]	62.8 ± 0.5  (loss of carbon monoxide)
C=NCC(=O)C=O	75.7 ± 0.5
Start: C=CC1=NNC(N)(OC)ON1
C=CC(=N)N=N.COC(N)=O	28.4 ± 0.8  (retro-[4+2] cycloaddition)
C=C/C(=N/NC(=N)OC)NO	29.4 ± 0.8
C=CC1=NNC(=N)ON1.CO	53.7 ± 0.8  (loss of methanol)
C=CC1=NN=C(OC)ON1.N	55.5 ± 0.8  (loss of ammonia)
C=CC(/N=[NH+]\[C-](N)OC)=N/O	65.5 ± 0.8
Start: CN1S[C@H]2C[C@@H]1C=C2S
CN=S.SC1=CCC=C1	31.9 ± 0.6  (retro-[4+2] cycloaddition)
CN1S[C@H]2C[C@@H]1CC2=S	57.9 ± 0.7  ([1,3] hydrogen shift)
Start: CS[C@]1(C)CN=C[C@@H]1OCl
C[S+]1OC2C=NCC21C.[Cl-]	29.0 ± 0.8  (loss of chloride)
Start: C=C(C)NO.C=C(P)/N=N/Cl
CC1(NO)CCC(P)=NN1Cl	13.2 ± 0.8  ([4+2] cycloaddition)
CC1(NO)CC(P)=NN(Cl)C1	22.3 ± 0.8  ([4+2] cycloaddition)
C/C(CC(C)(P)/N=N/Cl)=N/O	28.6 ± 0.8  (addition)
Start: C[C@H]1CNO[C@](C)(CO)[C@H]1Br
C=O.CC(=O)[C@@H](Br)[C@@H](C)CN	60.4 ± 2.1  (loss of formaldehyde)
C=O.CC1=CC(C)CN[OH+]1.[Br-]	69.2 ± 0.8
C/C(CO)=C(/Br)C(C)CNO	87.6 ± 0.8
C=O.C[C@H]1CNO[C@@H](C)[C@H]1Br	102.2 ± 0.8  (loss of formaldehyde)
Start: C/C=N/C(=O)OC(O)(F)F
C/C=N/C(=O)O.O=C(F)F	14.5 ± 0.7
C/C=N/C(=O)F.O=C(O)F	46.1 ± 0.7
C/C=N/C(=O)OC(=O)F.F	52.8 ± 0.7  (loss of hydrogen fluoride)